[1,4] hydrogen shift, calculated barrier and reaction energy (electronic energies, gas phase; closed-shell steps only; from a machine-learned potential)

barrier, reaction energy in kJ/mol
CNOC(=S)C(=S)C(N)N → CNO/C(S)=C(\[S-])C(N)=[NH2+]: 172 ± 9, 6 ± 3
CC(C)OC#CNC(N)S → CC(C)O/C=[C-]/[NH+]=C(\N)S: 194 ± 3, 8 ± 3
C=C(NC)ON → C/[NH+]=C(\C)O[NH-]: 172 ± 2, 64 ± 2
CO/C=C(C)/C=C\N → COC/C(C)=C/[C]N: 438 ± 2, 154 ± 2
COC1OCN(N)C1=O → COC1O[CH-][N+](N)=C1O: 421 ± 3, 261 ± 3
C=CSCCF → C/C=[S+]/[CH-]CF: 335 ± 9, 129 ± 2